Computed reactant, transition state and product (electronic energies, gas phase; ±0.03 eV)

CCOC#CONC → C=N.CCOC=C=O

17
reactant, positions in Å
C -0.704 1.261 2.555
C -1.007 -0.196 2.311
O 0.183 -0.929 1.946
C 0.649 -0.621 0.763
C 1.133 -0.379 -0.310
O 1.669 -0.062 -1.464
N 1.216 -1.003 -2.501
C 0.105 -0.353 -3.182
H 0.027 1.368 3.355
H -1.615 1.785 2.844
H -0.309 1.724 1.654
H -1.359 -0.692 3.212
H -1.745 -0.327 1.519
H 2.027 -0.991 -3.110
H -0.740 -0.307 -2.500
H 0.346 0.651 -3.534
H -0.166 -0.984 -4.028

17
transition state, 0.53 eV above the reactant
C -0.938 1.427 2.223
C -1.361 0.020 1.890
O -0.245 -0.820 1.505
C 0.489 -0.339 0.535
C 1.538 -0.499 -0.141
O 2.389 -0.445 -1.020
N 1.726 -1.106 -2.669
C 0.350 -0.743 -2.651
H -0.200 1.431 3.022
H -1.809 1.995 2.549
H -0.514 1.917 1.350
H -1.782 -0.492 2.750
H -2.086 0.001 1.076
H 2.272 -0.364 -3.100
H 0.010 -0.724 -1.588
H 0.110 0.228 -3.087
H -0.237 -1.537 -3.114

17
product, -2.28 eV relative to the reactant
C -0.044 0.810 2.332
C -0.618 0.201 1.074
O 0.253 -0.770 0.487
C 1.308 -0.219 -0.221
C 2.503 -0.200 0.344
O 3.552 -0.173 0.854
N -0.495 -0.482 -3.248
C -1.381 -0.767 -2.375
H 0.169 0.040 3.071
H -0.762 1.506 2.767
H 0.871 1.361 2.120
H -1.531 -0.347 1.309
H -0.856 0.970 0.335
H -0.947 -0.193 -4.114
H 1.204 0.006 -1.274
H -2.456 -0.699 -2.539
H -1.059 -1.095 -1.392

Bond lengths, start to saddle to product (Å; atoms in order): O6-N7 1.47, 1.90, 5.77; C8-H15 1.09, 1.12, 2.91; C4-H15 3.56, 2.21, 1.08